Lowest calculated barriers found (electronic energies, gas phase; reactants and products apart; closed-shell steps only; from a machine-learned potential)

reactant: CC=C=C(Br)C#N
product: Br.C=CC#CC#N
barrier: 214 ± 3 kJ/mol
reaction energy: 61 ± 2 kJ/mol

reactant: CC=C=C(Br)C#N
product: CC#CC(Br)=C=N
barrier: 330 ± 2 kJ/mol
reaction energy: 94 ± 2 kJ/mol

reactant: CC=C=C(Br)C#N
product: N#CC(Br)C1=CC1
barrier: 408 ± 2 kJ/mol
reaction energy: 96 ± 2 kJ/mol

reactant: CCN(P)C(C)(P)Cl
product: CCN(P)C(C)=P.Cl
barrier: 69 ± 2 kJ/mol
reaction energy: 32 ± 2 kJ/mol

reactant: CCN(P)C(C)(P)Cl
product: CC(=P)Cl.CCNP
barrier: 221 ± 2 kJ/mol
reaction energy: 69 ± 2 kJ/mol

reactant: CCN(P)C(C)(P)Cl
product: C=C.CC(P)(Cl)NP
barrier: 331 ± 2 kJ/mol
reaction energy: 80 ± 2 kJ/mol

reactant: CC(Cl)(C=O)ON
product: C=C(C=O)ON.Cl
barrier: 174 ± 2 kJ/mol
reaction energy: 74 ± 2 kJ/mol

reactant: CC(Cl)(C=O)ON
product: C/C(Cl)=C/O.N=O
barrier: 195 ± 2 kJ/mol
reaction energy: 133 ± 2 kJ/mol

reactant: CC(Cl)(C=O)ON
product: C/C(Cl)=C\O.N=O
barrier: 210 ± 2 kJ/mol
reaction energy: 151 ± 2 kJ/mol

reactant: CC(Cl)(C=O)ON
product: CC(=C=O)ON.Cl
barrier: 213 ± 2 kJ/mol
reaction energy: 121 ± 2 kJ/mol

reactant: CC(Cl)(C=O)ON
product: NOC(C=O)CCl
barrier: 309 ± 2 kJ/mol
reaction energy: 23 ± 2 kJ/mol

reactant: CCC(CC)C(=S)NC
product: CCC(CC)/C(S)=N\C
barrier: 169 ± 3 kJ/mol
reaction energy: 65 ± 3 kJ/mol

reactant: CCC(CC)C(=S)NC
product: CCC(CC)=C([S-])[NH2+]C
barrier: 336 ± 3 kJ/mol
reaction energy: 153 ± 3 kJ/mol

reactant: CCC(CC)C(=S)NC
product: CCCCC.CN=C=S
barrier: 369 ± 3 kJ/mol
reaction energy: 81 ± 3 kJ/mol

reactant: C[C@H](Cl)[C@@](O)(Cl)ON
product: CC(Cl)C(=O)ON.Cl
barrier: 88 ± 2 kJ/mol
reaction energy: -1 ± 2 kJ/mol

reactant: C[C@H](Cl)[C@@](O)(Cl)ON
product: C/C(Cl)=C(/O)ON.Cl
barrier: 126 ± 2 kJ/mol
reaction energy: 99 ± 2 kJ/mol

reactant: C[C@H](Cl)[C@@](O)(Cl)ON
product: CC(Cl)C(=O)Cl.NO
barrier: 238 ± 2 kJ/mol
reaction energy: 48 ± 2 kJ/mol

reactant: C[C@H](Cl)[C@@](O)(Cl)ON
product: CC(Cl)C(=O)O.NCl
barrier: 266 ± 9 kJ/mol
reaction energy: -50 ± 2 kJ/mol

reactant: C[C@H](Cl)[C@@](O)(Cl)ON
product: C/C(Cl)=C(\Cl)ON.O
barrier: 367 ± 2 kJ/mol
reaction energy: 111 ± 2 kJ/mol

reactant: C[C@H](Cl)[C@@](O)(Cl)ON
product: CCCl.NOC(=O)Cl
barrier: 381 ± 2 kJ/mol
reaction energy: 29 ± 2 kJ/mol

reactant: CN(S)OC=S.PCC1=CC1
product: CN(S)[C@H]1C[C@@]1(CP)SC=O
barrier: 88 ± 4 kJ/mol
reaction energy: -358 ± 3 kJ/mol

reactant: CN(S)OC=S.PCC1=CC1
product: CN(S)O[C@H](S)[C@H]1C/C1=C/P
barrier: 105 ± 3 kJ/mol
reaction energy: -124 ± 3 kJ/mol

reactant: CN(S)OC=S.PCC1=CC1
product: CN(S)OCSC1C=C1CP
barrier: 112 ± 3 kJ/mol
reaction energy: -58 ± 3 kJ/mol

reactant: CC1=CPC(C)(C)N1
product: CC(C)=[NH+][C-](C)C=P
barrier: 202 ± 2 kJ/mol
reaction energy: 157 ± 2 kJ/mol

reactant: CC1=CPC(C)(C)N1
product: CC(=N)C=[PH]=C(C)C
barrier: 229 ± 2 kJ/mol
reaction energy: 190 ± 2 kJ/mol

reactant: CC1=CPC(C)(C)N1
product: C=C(C)P/C=C(/C)N
barrier: 320 ± 2 kJ/mol
reaction energy: 58 ± 2 kJ/mol

reactant: CC1=CPC(C)(C)N1
product: C.Cc1cpc(C)[nH]1
barrier: 322 ± 9 kJ/mol
reaction energy: -24 ± 2 kJ/mol

reactant: CC1=CPC(C)(C)N1
product: C.Cc1c[pH]c(C)n1
barrier: 330 ± 9 kJ/mol
reaction energy: 44 ± 2 kJ/mol

reactant: CC1C/C(=C/F)C1=O
product: C=CCC(=C=O)CF
barrier: 252 ± 2 kJ/mol
reaction energy: 9 ± 2 kJ/mol

reactant: CC1C/C(=C/F)C1=O
product: C=CC.O=C=C=CF
barrier: 264 ± 2 kJ/mol
reaction energy: 149 ± 2 kJ/mol

reactant: CC1C/C(=C/F)C1=O
product: CC(=C=O)C/C=C/F
barrier: 310 ± 3 kJ/mol
reaction energy: 9 ± 2 kJ/mol